Calculated relative energies of isomers, kJ/mol (electronic energies, gas phase; best shapes found)

| isomer | energy |
|---|---|
| CC(O)C=C=N[SiH3] | 0 |
| CC(O)C([SiH3])=C=N | 40 ± 2 |
| CC(O)C#CN[SiH3] | 63 ± 2 |
| CC(O)/C=[C-]/[NH+]=[SiH2] | 192 ± 9 |

| isomer | energy |
|---|---|
| C=C(C)C(N)=S | 0 |
| CC1CSC1=N | 23 ± 2 |
| CC1=C(N)SC1 | 64 ± 2 |
| CC(=C=[NH2+])C[S-] | 249 ± 2 |

| isomer | energy |
|---|---|
| [O+]#C[B-]1(O)CC1 | 0 |
| C=CBC(=O)O | 57 ± 2 |
| O=C(O)B1CC1 | 109 ± 2 |

| isomer | energy |
|---|---|
| CCC1=C(C)C(C)N(C)C1 | 0 |
| C=C/C(C)=C(/CC)CNC | 70 ± 3 |
| CCC1(CNC)CC=C1C | 98 ± 3 |

| isomer | energy |
|---|---|
| C[C@@H]1SCP(C)SC[C@@H]1N | 0 |
| C/C=C(/N)CSP(S)CC | 2 ± 3 |
| CCC(=N)CSP(C)CS | 34 ± 3 |
| C/C=C(/N)CSP(C)CS | 41 ± 3 |

| isomer | energy |
|---|---|
| CC/N=C(/N)C=C=O | 0 |
| CC(N)C(=N)C=C=O | 5 ± 2 |
| C[C@@H]1N[C@]12CC(=O)N2 | 38 ± 2 |
| C=CC(N)(N)C=C=O | 55 ± 2 |
| C[C@@H]1N[C@]1(N)C=C=O | 85 ± 2 |